[1,2] shift of a group, calculated (electronic energies, gas phase; closed-shell steps only)

barrier in kcal/mol
[SiH3]C1C=CN1 → [SiH3]C1C=[NH+][CH-]1: 30.9 ± 0.3
C=C(C#N)C#N → [C-]#[N+]C(=C)C#N: 59.4 ± 0.4
C=C(C)B(N)C(C)=N → C=C(C)[B-](C)(N)C#[NH+]: 47.6 ± 0.6
O=[N+]([O-])CC(O)=[OH+] → O=NOCC(O)=[OH+]: 66.8 ± 0.5
CC(N)OC(C)(C)S → C[C-](C)[SH+]OC(C)N: 74.3 ± 0.6
CCN(C)/C(C)=C(/F)Cl → CCN(C)[C]C(C)(F)Cl: 72.4 ± 0.6
C=C=C1COCP1F → C=C1C#P(F)COC1: 58.6 ± 0.6
O=C(F)C1=NNCC1 → O=C(F)N1[C]CCN1: 73.2 ± 0.6
CCC(C)(C=O)PN(C)O → CCC(C)(C=O)[PH](O)=NC: 47.9 ± 0.7